Loss of methanol, calculated (gas phase, no zero-point energy; products apart; closed-shell steps only; machine-learned potential, ±0.7 kcal/mol)

(barrier, reaction energy; kcal/mol)
- CCCC(CC)(OC)OC → C/C=C(\CCC)OC.CO: 62.2, 17.8
- CCC(CCCl)(OC)OC → CC/C(=C/CCl)OC.CO: 72.7, 22.5
- COC(C)(CF)OC → CO.CO/C(C)=C/F: 70.7, 23.2
- COC(CCl)(CC(C)C)OC → CO.CO/C(=C\C(C)C)CCl: 62.9, 21.1
- COC(C)(CN)OC → C=C(CN)OC.CO: 65.5, 19.4
- C=C(C)C(CF)(OC)OC → C=C(C)/C(=C\F)OC.CO: 70.3, 22.1
- COC(Br)(CF)OC → CO.CO/C(Br)=C/F: 83.6, 31.0
- COC(Br)(CCF)OC → CO.CO/C(Br)=C/CF: 72.6, 27.9
- COC(C#N)(CC=O)OC → CO.CO/C(C#N)=C\C=O: 63.6, 16.7
- COC(C)(NC(C)=O)OC → CO.CO/C(C)=N/C(C)=O: 51.8, 15.2